Calculated reaction energies (gas phase, electronic energies; relative to separate molecules; products apart, ions in contact; ±0.6 kcal/mol)

Reactions of CCC1=C(OCl)C(=O)C1

| product | reaction energy (kcal/mol) | kind |
|---|---|---|
| C/C=C1\CC(=O)C1=O.Cl | -34 | loss of hydrogen chloride |
| C=C(CC)C(=O)C#[O+].[Cl-] | 7 | loss of chloride |

Reactions of C#[N+][O-].Cc1ccc(/C=C/C=O)cc1

| product | reaction energy (kcal/mol) | kind |
|---|---|---|
| Cc1ccc([C@H]2C=NO[C@@H]2C=O)cc1 | -38 | [3+2] cycloaddition |
| CC1=CC=C(/C=C/C=O)[C@H]2C=NO[C@@H]12 | -16 | cycloaddition |

Reactions of CC1=CCN1/N=C(/C)S

| product | reaction energy (kcal/mol) | kind |
|---|---|---|
| C=C/C(C)=N/N=C(/C)S | -23 | ring opening |
| C=C=CC/N=N/C(C)S | 13 |  |
| C=C(S)NN1CC=C1C | 14 | [1,3] hydrogen shift |

Reactions of CC(=O)O.N#CCCN

| product | reaction energy (kcal/mol) | kind |
|---|---|---|
| CC(=O)OC(=N)CCN | 0 | addition |
| CC(O)(O)N=C=CCN | 30 | addition |
| CC(O)(O)C(N)CC#N | -4 | addition |
| N=C(CCN)CC(=O)O | -3 | addition |

Reactions of C=C1CCP(Cl)C(=O)C1=C

| product | reaction energy (kcal/mol) | kind |
|---|---|---|
| O=C1C2=C(CC2)CCP1Cl | 3 | ring closure (ring of 4) |
| C=CC(=C)C(=C)/C(O)=P/Cl | 18 |  |
| C=C(C=O)C(=C)C/C=P\Cl | 18 |  |

Reactions of CC(=O)CN.CN=[N+]=[N-]

| product | reaction energy (kcal/mol) | kind |
|---|---|---|
| CN1N=NOC1(C)CN | 4 | [3+2] cycloaddition |
| CN[N+](=[N-])NCC(C)=O | 28 | addition |

Reactions of O=C/C=C\c1ccc(C(F)(F)F)cc1

| product | reaction energy (kcal/mol) | kind |
|---|---|---|
| FC(F)(F)C1=CC2OC=CC=C2C=C1 | 19 | ring closure (ring of 6) |
| O=C=C/C=C1/C=CC(C(F)(F)F)=CC1 | 23 | [1,5] hydrogen shift |
| FC(F)(F)C1=C[C@H]2[C@@H]3C=CO[C@@]32C=C1 | 31 |  |
| O=C1C=CC2=CCC(C(F)(F)F)=CC12 | 5 |  |

Reactions of Br.C=C(C)/C=C/C=O

| product | reaction energy (kcal/mol) | kind |
|---|---|---|
| C=C(C)C(Br)/C=C\O | -5 | addition |
| C=C(C)/C=C/C(O)Br | -8 | addition |
| C/C(=C/CC=O)CBr | -12 | addition |
| CC(C)(Br)/C=C/C=O | -17 | addition |
| C=C(C)C(Br)CC=O | -12 | addition |
| CC(/C=C/C=O)CBr | -14 | addition |
| C=C(C)C/C=C\OBr | 31 | addition |

Reactions of C[CH+]C(C)C(C)=O

| product | reaction energy (kcal/mol) | kind |
|---|---|---|
| CC1=[O+]C1C(C)C | 5 |  |
| CC(C)CCC#[O+] | -21 |  |

Reactions of CS.O=C/C=C\c1ccc(Cl)cc1

| product | reaction energy (kcal/mol) | kind |
|---|---|---|
| CSC(CC=O)c1ccc(Cl)cc1 | -22 | addition |

Reactions of CS/C=N/C(C=O)=C(/O)S

| product | reaction energy (kcal/mol) | kind |
|---|---|---|
| CS/C=[NH+]/C(C=O)=C(/O)[S-] | 0 | [1,4] hydrogen shift |
| CSC/N=C(/C=O)C(O)=S | 11 | [1,5] hydrogen shift |
| CS/C=N/C(=C=O)C=O.S | 25 | loss of hydrogen sulfide |

Reactions of C=CO.NCO

| product | reaction energy (kcal/mol) | kind |
|---|---|---|
| CC(O)OCN | -23 | addition |
| CC(O)NCO | -21 | addition |
| NCOCCO | -13 | addition |